Calculated reaction energies (gas phase, no zero-point energy; reactants and products apart)

From CC(O)=C=CF

| product | reaction energy (kcal/mol) |
|---|---|
| C#CC(C)=O.F | 2.4 ± 0.4 |
| CC(=O)/C=C/F | -26.4 ± 0.4 |
| C#CC(=C)O.F | 11.8 ± 0.4 |
| C=C(O)/C=C/F | -16.4 ± 0.4 |
| CC#CC(O)F | -5.2 ± 0.4 |
| CC(=O)C#CF.[H][H] | 41.6 ± 0.4 |
| C=C(O)C#CF.[H][H] | 52.0 ± 0.4 |
| C.O=C=C=CF | 10.8 ± 0.5 |


From F/C=C1/NCS1.N#C[C@@H]1N[C@@H]1N

| product | reaction energy (kcal/mol) |
|---|---|
| N=C([C@@H](F)C1=NCS1)[C@@H]1N[C@@H]1N | -23.2 ± 0.8 |


From C#C/C=C/C=C.CC1P/C1=N/O

| product | reaction energy (kcal/mol) |
|---|---|
| C=C/C=C/C(=C)P1/C(=N/O)C1C | -39.4 ± 0.8 |
| C=C=C[C@@H](C=C)O/N=C1/P[C@@H]1C | -10.6 ± 0.8 |


From C=C=C(C)C(C)(F)Cl

| product | reaction energy (kcal/mol) |
|---|---|
| C=C=C(C)C(=C)F.Cl | 19.0 ± 0.6 |
| C=C=C(C)C(=C)Cl.F | 15.2 ± 0.6 |
| C#C/C(C)=C(\C)Cl.F | 13.1 ± 0.6 |
| C=C(F)Cl.CC#CC | 28.9 ± 0.6 |
| C=C=C(C)C(F)CCl | 5.0 ± 0.6 |
| CC1=C(CF)C1(C)Cl | 16.2 ± 0.6 |
| C=C(C)/C(C)=C(\F)Cl | -6.7 ± 0.6 |